Loss of methylamine, calculated barrier and reaction energy (gas phase, no zero-point energy; products apart; closed-shell steps only; from a machine-learned potential, ±0.6 kcal/mol)

(barrier, reaction energy; kcal/mol)
- CNC(N)CC(C)(C)C → CC(C)(C)CC=N.CN: 54.6, 14.8
- NC[C@H](O)C[C@H](O)CF → CN.O=CCC(O)CF: 101.5, 19.8
- CN[C@](C)(N)[C@@H](C)O → CC(=N)C(C)O.CN: 48.3, 13.6
- CNNC(Br)C=O → CN.N=C(Br)C=O: 50.9, -3.2